Calculated reaction energies (gas phase, electronic energies; relative to separate molecules; products apart, ions in contact; ±0.5 kcal/mol)

{"reactant": "C/C=C(\\OC)[C@H](O)[C@H](C)O", "reactions_kcal_mol": [{"product": "CC/C(=C/O)OC.CC=O", "reaction_energy": 12, "type": "loss of acetaldehyde"}, {"product": "CC(C)C(=O)[C@H](O)[C@H](C)O", "reaction_energy": -27, "type": "[1,3] shift of a group"}, {"product": "C=CC(O)/C(=C/C)OC.O", "reaction_energy": 16, "type": "loss of water"}, {"product": "C/C=C(OC)/C(O)=C\\C.O", "reaction_energy": 8, "type": "loss of water"}, {"product": "C/C=C(/CO)OC.CC=O", "reaction_energy": 17, "type": "loss of acetaldehyde"}]}


{"reactant": "CSN1[C@H](C)C[C@H]1O", "reactions_kcal_mol": [{"product": "CSNC(C)CC=O", "reaction_energy": -8}, {"product": "C=S.C[C@@H]1C[C@@H](O)N1", "reaction_energy": 21}, {"product": "CSN1C=CC1C.O", "reaction_energy": 25, "type": "loss of water"}, {"product": "CSN(C=O)C(C)C", "reaction_energy": -24}]}


{"reactant": "CC(N)=C=CO.CC1=NSCN1", "reactions_kcal_mol": [{"product": "CC(N)=C=COC1(C)NCSN1", "reaction_energy": -1, "type": "addition"}, {"product": "C/C(N)=C(\\C=O)N1SCNC1C", "reaction_energy": -28, "type": "addition"}]}


{"reactant": "CC1C[Cl+]1", "reactions_kcal_mol": [{"product": "C[CH+]CCl", "reaction_energy": 10, "type": "ring opening"}, {"product": "C1C[Cl+]C1", "reaction_energy": 5}, {"product": "CC[CH+]Cl", "reaction_energy": 5}, {"product": "C[C+](C)Cl", "reaction_energy": -9}]}


{"reactant": "C[C@H]1C[C@@H]1[CH+]c1ccccc1", "reactions_kcal_mol": [{"product": "C=C.C=C[CH+]c1ccccc1", "reaction_energy": 30, "type": "loss of ethylene"}, {"product": "C[C@]12[CH+][C@H]1C2.c1ccccc1", "reaction_energy": 32}, {"product": "C[C@@]12C[C@@H]1C=C1[CH+]C=CC[C@H]12", "reaction_energy": 15}]}


{"reactant": "CC/N=N/CF.CCC1=COC1", "reactions_kcal_mol": [{"product": "C/C=N/N(CF)[C@H]1OC[C@@H]1CC", "reaction_energy": -36, "type": "addition"}, {"product": "CC[C@H]1CO[C@@H]1N(CC)/N=C/F", "reaction_energy": -32, "type": "addition"}, {"product": "C/C=N/N(CF)C1(CC)COC1", "reaction_energy": -30, "type": "addition"}]}


{"reactant": "CC(S)C1=NON1Cl.CNC1N=CN1", "reactions_kcal_mol": [{"product": "C#N.CC([S-])C1=NON1Cl.CNC=[NH2+]", "reaction_energy": -24, "type": "loss of hydrogen cyanide"}]}


{"reactant": "CC1=NOC1=N.Nc1conn1", "reactions_kcal_mol": [{"product": "CC1=NO[C@]12N[C@@H]1ON2N=C1N", "reaction_energy": 9, "type": "[4+2] cycloaddition"}, {"product": "CC1=NOC1(N)Nc1conn1", "reaction_energy": -20, "type": "addition"}]}